Calculated relative energies of isomers, kcal/mol (gas phase, electronic energies; best shapes found; machine-learned potential)

| isomer | energy |
|---|---|
| C=COC(F)=C=C=O | 0.0 |
| O=C(F)C#CC1CO1 | 7.2 ± 0.6 |
| CC(=O)C(=O)C#CF | 10.4 ± 0.6 |
| O=CCC(=O)C#CF | 14.4 ± 0.6 |
| O=C1C2=C(F)OCC12 | 23.6 ± 0.6 |
| O=C(C#CF)C1CO1 | 35.6 ± 0.6 |
| O/C(C#CF)=C1\CO1 | 56.5 ± 0.6 |

---

| isomer | energy |
|---|---|
| CC(=O)/C=C/[Si](C)(C)C | 0.0 |
| C[Si](C)(C)C/C=C\C=O | 4.7 ± 0.6 |
| C[Si](C)(C)/C=C/CC=O | 8.8 ± 0.6 |
| C[Si](C)(C)/C=C/C1CO1 | 29.3 ± 0.6 |
| C=[O+][CH-]/C=C/[Si](C)(C)C | 66.1 ± 2.1 |

---

| isomer | energy |
|---|---|
| CC/C(=C\S)COC | 0.0 |
| CCC(C=S)COC | 0.5 ± 0.6 |
| CCCCOCC=S | 1.1 ± 0.6 |
| C=CC(CS)COC | 2.5 ± 0.6 |

---

| isomer | energy |
|---|---|
| CC(C)(F)C1C=C(O)CC1 | 0.0 |
| C=C(O)/C=C(\C)C(C)(C)F | 14.9 ± 0.7 |
| C=C(/C=C(\C)O)C(C)(C)F | 15.5 ± 0.7 |
| C=C1O[C@@H]1[C@H](C)C(C)(C)F | 36.6 ± 0.7 |

---

| isomer | energy |
|---|---|
| CCC(O)SC(C)=O | 0.0 |
| CCC(O)SCC=O | 16.2 ± 0.6 |
| CC[C@@H](O)S[C@H]1CO1 | 39.5 ± 0.6 |

---

| isomer | energy |
|---|---|
| N=C=CCC(O)F | 0.0 |
| O/N=C1/CCC1F | 33.7 ± 0.5 |
| C=C/C(=C/F)NO | 43.2 ± 0.5 |
| [O-]/[NH+]=C1\CCC1F | 44.2 ± 0.5 |
| ONC1=CCC1F | 45.4 ± 0.5 |